Isomers, calculated energies in kcal/mol (electronic energies, gas phase; best shapes found; machine-learned potential, ±0.7 kcal/mol)

C=C(O)/C=C\C#N < N#CC1C=C(O)C1 < OC1=CC=C=NC1
0.0, 9.0, 48.1

---

CC(=O)OC/C=C/C(F)F < C=CC(OC(C)=O)C(F)F < CC1(O)CC=C(C(F)F)O1 < C=C1O[C@H](C)[C@H](C(F)F)O1 < C=C1OCCC(C(F)F)O1
0.0, 0.5, 3.8, 13.6, 17.7